Calculated reaction energies (gas phase, electronic energies; reactants and products apart; closed-shell steps only; ±4 kJ/mol)

CC(C)SN[OH:2].CC(Cl)(CN)[PH2:1]>>CC(C)SN[O:2][PH:1]C(C)(Cl)CN.[H:3][H:4]
broken P1–H3, O2–H4; formed P1–O2, H3–H4
ΔE = 15 kJ/mol